Computed reactions, easiest found (electronic energies, gas phase; reactants and products apart; closed-shell steps only)

From C=C(CBr)C(=S)NCS
  C=C(CBr)C(=N)S.C=S   ΔE = 36.9 ± 0.6 kcal/mol   Ea = 41.3 ± 0.6 kcal/mol
  C=C(CBr)/C(S)=N\CS   ΔE = 16.8 ± 0.6 kcal/mol   Ea = 41.7 ± 0.7 kcal/mol
  C=C(CBr)C(=S)[NH2+]C[S-]   ΔE = 47.9 ± 0.7 kcal/mol   Ea = 51.6 ± 0.6 kcal/mol
  C/C(CBr)=C1\NCSS1   ΔE = -3.6 ± 0.6 kcal/mol   Ea = 54.2 ± 2.1 kcal/mol
  C=C(CBr)C1(S)NCS1   ΔE = 22.8 ± 0.7 kcal/mol   Ea = 54.8 ± 2.1 kcal/mol
  SC1=C(CBr)CSCN1   ΔE = -3.0 ± 0.7 kcal/mol   Ea = 55.3 ± 0.8 kcal/mol
  C=C(CBr)C1=NCS1.S   ΔE = 28.1 ± 0.6 kcal/mol   Ea = 56.5 ± 0.7 kcal/mol
  C=NC(=S)C(=C)CBr.S   ΔE = 29.7 ± 0.6 kcal/mol   Ea = 62.5 ± 0.6 kcal/mol
  C=CCBr.S=C=NCS   ΔE = 22.1 ± 0.6 kcal/mol   Ea = 81.8 ± 0.7 kcal/mol
From C=NC(=O)C(C)/C(=C/C)CO
  C/C=C(\CO)C(C)CN=C=O   ΔE = -15.7 ± 0.8 kcal/mol   Ea = 25.1 ± 0.8 kcal/mol
  C=N[C@]1(O)OC/C(=C\C)[C@H]1C   ΔE = -2.2 ± 0.8 kcal/mol   Ea = 39.9 ± 0.8 kcal/mol
  C/C=C(\CO)C1(C)O/C1=N/C   ΔE = 25.6 ± 0.8 kcal/mol   Ea = 67.8 ± 0.8 kcal/mol
  C=N/C(O)=C(C)/C(=C/C)CO   ΔE = 10.4 ± 0.8 kcal/mol   Ea = 73.3 ± 0.8 kcal/mol
  C=N[C@H]1O[C@H](C)/C(=C\O)[C@@H]1C   ΔE = 3.3 ± 0.8 kcal/mol   Ea = 76.4 ± 0.8 kcal/mol
From FC1=CC(S)N=C1
  FC1=CN=C(S)C1   ΔE = -2.5 ± 0.5 kcal/mol   Ea = 31.8 ± 0.5 kcal/mol
  FC1=CC([S-])[NH+]=C1   ΔE = 21.4 ± 0.5 kcal/mol   Ea = 32.4 ± 0.5 kcal/mol
  FC1=CN=CC1S   ΔE = 4.4 ± 0.5 kcal/mol   Ea = 33.3 ± 0.5 kcal/mol
  Fc1c[nH]c(S)c1   ΔE = -15.0 ± 0.5 kcal/mol   Ea = 34.4 ± 0.5 kcal/mol
  Fc1ccn(S)c1   ΔE = -0.6 ± 0.5 kcal/mol   Ea = 38.0 ± 0.5 kcal/mol
From C[SiH2]/C(Br)=N\C(C)C
  C=CC.C[SiH2]C(=N)Br   ΔE = 19.1 ± 0.6 kcal/mol   Ea = 70.4 ± 0.6 kcal/mol
  C[C@H]1C[Si@H](C)C(Br)=N1.[H][H]   ΔE = 11.3 ± 0.6 kcal/mol   Ea = 74.5 ± 0.6 kcal/mol
  C.C/C=N/C(Br)=[SiH]/C   ΔE = 35.1 ± 0.6 kcal/mol   Ea = 84.2 ± 0.6 kcal/mol
From C#CCl.C/C(=C/S)CN
  C=C(Cl)C(C)(C=S)CN   ΔE = -46.3 ± 0.6 kcal/mol   Ea = 26.7 ± 0.6 kcal/mol
  CC1(CN)CSC=C1Cl   ΔE = -67.4 ± 0.6 kcal/mol   Ea = 32.1 ± 0.6 kcal/mol
  C/C(=C/S)C[NH2+]/C=[C-]/Cl   ΔE = 14.9 ± 0.7 kcal/mol   Ea = 33.1 ± 0.6 kcal/mol
  C/C(=C/N)C(S)/C=C/Cl   ΔE = -49.1 ± 0.6 kcal/mol   Ea = 35.3 ± 0.6 kcal/mol
From CC1=NC(N)CB1
  C=[BH-]/C(C)=N\C=[NH2+]   ΔE = 26.4 ± 0.5 kcal/mol   Ea = 28.7 ± 0.5 kcal/mol
  CC1=NC([NH3+])C=[BH-]1   ΔE = 26.9 ± 0.5 kcal/mol   Ea = 43.5 ± 0.5 kcal/mol